Isomers by computed energy, kcal/mol (gas phase, electronic energies; best shapes found; ±0.7 kcal/mol)

isomer,energy
O=C(O)NCC=S,0.0
O=CCNC(O)=S,5.1
O[C@]12NC[C@H](O1)S2,39.1

---

isomer,energy
CC(=O)/C(S)=C/ON(C)C,0.0
CC(=O)/C(S)=C\ON(C)C,4.5
CC1=C(S)C(ON(C)C)O1,23.9
C/C([O-])=C(\S)C1O[N+]1(C)C,39.2